Calculated barriers (gas phase, electronic energies; closed-shell steps only; ±0.6 kcal/mol)

CC(C)C(=O)C(=N)CS

| product | barrier (kcal/mol) | kind |
|---|---|---|
| CC(C)C(=O)C1(N)CS1 | 56.7 |  |
| C=S.CC(C)C(O)=C=N | 62.9 |  |
| CC(C)C=O.N=C1CS1 | 79.6 |  |
| CCC.N#CCS.[C-]#[O+] | 80.2 |  |
| CC(C)C(=O)C#N.CS | 101.6 | loss of methanethiol |
| CC(C)C=O.N#CCS | 102.2 |  |

* * *

C=C=C(C)CC(N)=O

| product | barrier (kcal/mol) | kind |
|---|---|---|
| C=C=C(C)CC(=N)O | 46.8 | [1,3] hydrogen shift |
| C=CC(=C)C.N=C=O | 55.2 | loss of isocyanic acid |
| CC1=C(C)OC(=N)C1 | 77.4 |  |
| CC1=CCNC(=O)C1 | 83.1 |  |
| C=C=C(C)C.N=C=O | 86.7 | loss of isocyanic acid |

* * *

CC[C@H](O)[C@]1(C)CC[C@H](C)O1

| product | barrier (kcal/mol) | kind |
|---|---|---|
| C=CCC[C@](C)(O)[C@@H](O)CC | 70.1 |  |
| CC/C(O)=C(/C)CCC(C)O | 75.8 |  |
| C/C=C/C[C@](C)(O)[C@@H](O)CC | 82.0 |  |
| CC.C[C@H]1CC[C@@](C)(C=O)O1 | 91.8 | loss of ethane |